Computed activation energies (gas phase, electronic energies; ±2 kcal/mol)

reactant: OOC1=[CH:1]C[S:2][O:3]1
product: OOC([CH:1]1C[S:2]1)=[O:3]
bonds: broken S2–O3; formed C1–S2
barrier: 31.9 kcal/mol